Computed reactant, transition state and product (gas phase, electronic energies; from a machine-learned potential, ±3 kJ/mol)

C/C=C(/OC)[C@@H](C)C[C@@H](F)Br → Br.C/C=C(/OC)C(C)/C=C\F (loss of hydrogen bromide)

25
reactant, positions in Å
C 0.517 -0.392 -2.743
C 1.249 0.056 -1.514
C 0.766 0.070 -0.264
O 1.482 0.474 0.831
C 2.817 0.878 0.618
C -0.610 -0.356 0.171
C -0.527 -1.626 1.019
C -1.285 0.832 0.870
C -2.764 0.682 1.152
F -3.399 0.058 0.115
Br -3.160 -0.303 2.789
H -0.477 -0.776 -2.531
H 1.072 -1.182 -3.250
H 0.412 0.429 -3.455
H 2.266 0.383 -1.676
H 3.209 1.151 1.593
H 3.411 0.064 0.198
H 2.867 1.739 -0.052
H -1.188 -0.576 -0.723
H -1.516 -2.028 1.222
H -0.034 -1.429 1.969
H 0.048 -2.382 0.484
H -0.774 1.076 1.799
H -1.192 1.701 0.212
H -3.248 1.641 1.309

25
transition state, 223 kJ/mol above the reactant
C 0.563 -0.412 -2.820
C 1.238 0.124 -1.595
C 0.742 0.130 -0.352
O 1.396 0.616 0.744
C 2.703 1.118 0.552
C -0.595 -0.406 0.076
C -0.437 -1.686 0.904
C -1.342 0.675 0.854
C -2.737 0.705 0.834
F -3.409 -0.272 0.324
Br -2.671 0.044 3.581
H -0.414 -0.842 -2.617
H 1.171 -1.190 -3.283
H 0.432 0.374 -3.564
H 2.230 0.528 -1.752
H 3.048 1.439 1.529
H 3.366 0.343 0.163
H 2.701 1.968 -0.134
H -1.170 -0.642 -0.817
H -1.404 -2.042 1.256
H 0.186 -1.496 1.775
H 0.030 -2.462 0.299
H -1.437 0.397 2.039
H -0.900 1.665 0.919
H -3.349 1.505 1.228

25
product, 67 kJ/mol relative to the reactant
C 0.385 -0.446 -2.846
C 1.172 0.086 -1.687
C 0.793 0.084 -0.403
O 1.536 0.596 0.624
C 2.771 1.194 0.294
C -0.495 -0.469 0.146
C -0.221 -1.568 1.181
C -1.304 0.642 0.752
C -2.555 0.938 0.426
F -3.232 0.240 -0.504
Br -2.844 -0.371 4.150
H -0.612 -0.779 -2.569
H 0.900 -1.287 -3.312
H 0.271 0.321 -3.612
H 2.134 0.510 -1.938
H 3.189 1.557 1.226
H 3.452 0.468 -0.154
H 2.631 2.027 -0.397
H -1.064 -0.901 -0.671
H -1.157 -2.020 1.506
H 0.288 -1.162 2.052
H 0.407 -2.344 0.746
H -2.520 -0.135 2.786
H -0.836 1.263 1.504
H -3.144 1.739 0.846

Bond lengths, start to saddle to product (Å; atoms in order): C8–H23 1.09, 1.22, 2.49; C9–Br11 1.95, 2.83, 3.96; Br11–H23 2.93, 2.01, 1.42


CC#CC#CC1=C(N)OO1 → CC#CC=C=C1OOC1=N ([1,5] hydrogen shift)

15
reactant, positions in Å
C 0.557 -2.937 3.349
C 0.388 -1.869 2.374
C 0.248 -0.984 1.558
C 0.092 0.012 0.638
C -0.046 0.897 -0.185
C -0.204 1.904 -1.132
O -0.096 3.289 -0.871
O -0.398 3.501 -2.307
C -0.478 2.116 -2.430
N -0.825 1.527 -3.617
H 0.777 -3.877 2.845
H 1.380 -2.711 4.024
H -0.348 -3.067 3.939
H -1.465 0.757 -3.516
H -0.048 1.292 -4.215

15
transition state, 222 kJ/mol above the reactant
C 0.020 -3.350 1.680
C -0.037 -1.968 1.226
C -0.073 -0.813 0.867
C -0.185 0.488 0.387
C 0.272 1.684 0.581
C 0.525 2.629 -0.352
O 0.126 3.972 -0.469
O -0.372 3.618 -1.836
C 0.090 2.324 -1.645
N -0.451 1.221 -2.116
H 0.201 -4.016 0.837
H 0.819 -3.488 2.406
H -0.923 -3.637 2.140
H -0.712 0.668 -0.874
H 0.232 0.519 -2.379

15
product, -22 kJ/mol relative to the reactant
C 1.072 -2.744 2.383
C 0.236 -1.752 1.718
C -0.442 -0.921 1.163
C -1.276 0.043 0.528
C -0.821 1.018 -0.228
C -0.394 1.957 -1.017
O -0.004 3.269 -0.716
O 0.287 3.484 -2.177
C -0.106 2.181 -2.442
N -0.112 1.663 -3.576
H 1.489 -3.438 1.656
H 1.894 -2.260 2.904
H 0.491 -3.313 3.107
H -2.346 -0.039 0.691
H -0.435 0.702 -3.541

Changing bonds at start, saddle and product (Å; atoms numbered as listed): N10–H14 1.01, 1.38, 5.11; C4–H14 4.50, 1.38, 1.09


C/C=C(\C)N(CC)N1CC1 → C1=NC1.CC/N=C(\C)CC

26
reactant, positions in Å
C -0.561 0.220 3.360
C -0.249 -0.294 1.990
C -0.284 0.391 0.843
C -0.604 1.851 0.697
N -0.018 -0.363 -0.362
C -1.230 -0.470 -1.184
C -1.050 -1.414 -2.358
N 0.976 0.358 -1.153
C 2.296 0.215 -0.524
C 1.955 -0.589 -1.711
H -1.417 -0.312 3.779
H 0.278 0.048 4.034
H -0.792 1.282 3.370
H 0.012 -1.342 1.908
H -1.599 1.993 0.271
H 0.106 2.322 0.019
H -0.572 2.367 1.652
H -2.008 -0.847 -0.519
H -1.541 0.514 -1.549
H -0.337 -1.018 -3.077
H -2.002 -1.550 -2.869
H -0.698 -2.387 -2.018
H 2.309 -0.293 0.429
H 2.933 1.082 -0.614
H 2.336 -0.316 -2.684
H 1.741 -1.635 -1.549

26
transition state, 160 kJ/mol above the reactant
C 0.790 0.299 2.954
C 0.480 -0.345 1.633
C -0.568 0.076 0.774
C -1.310 1.359 1.027
N -0.633 -0.587 -0.357
C -1.623 -0.175 -1.347
C -1.500 -1.031 -2.590
N 1.116 0.240 -1.382
C 2.043 0.356 -0.403
C 2.099 -0.861 -1.220
H 0.042 0.029 3.703
H 1.758 -0.034 3.322
H 0.813 1.385 2.883
H 0.747 -1.390 1.521
H -2.347 1.275 0.713
H -0.858 2.168 0.448
H -1.291 1.636 2.078
H -2.616 -0.303 -0.904
H -1.509 0.881 -1.602
H -0.517 -0.895 -3.035
H -2.257 -0.755 -3.324
H -1.625 -2.082 -2.339
H 1.533 0.105 0.710
H 2.691 1.213 -0.281
H 2.796 -0.981 -2.039
H 1.725 -1.770 -0.765

26
product, -13 kJ/mol relative to the reactant
C 0.092 -0.301 3.191
C 0.762 -0.117 1.830
C -0.244 0.153 0.748
C -0.969 1.475 0.787
N -0.443 -0.751 -0.129
C -1.432 -0.490 -1.169
C -1.632 -1.729 -2.019
N 1.436 1.462 -1.748
C 2.532 1.153 -1.223
C 2.056 0.076 -2.061
H -0.586 -1.154 3.163
H 0.833 -0.483 3.967
H -0.483 0.579 3.475
H 1.320 -1.010 1.558
H -2.034 1.328 0.971
H -0.865 1.981 -0.173
H -0.571 2.120 1.566
H -2.384 -0.186 -0.725
H -1.088 0.344 -1.789
H -0.699 -2.015 -2.503
H -2.381 -1.554 -2.791
H -1.957 -2.563 -1.400
H 1.463 0.723 1.884
H 3.258 1.580 -0.548
H 2.449 -0.044 -3.063
H 1.545 -0.766 -1.616

Changing bonds at start, saddle and product (Å; atoms numbered as listed): N5–N8 1.46, 2.19, 3.32; C9–H23 1.08, 1.25, 3.31; C2–H23 3.00, 1.47, 1.09